[1,5] shift of a group, calculated barrier and reaction energy (gas phase, electronic energies; closed-shell steps only)

(barrier, reaction energy; eV)
C=N/C(Cl)=N\C(C)(O)Cl>>C/C(Cl)=N\C(Cl)=N/CO  1.48 ± 0.03  0.03 ± 0.03
O=NC1=C(S)OCO1>>O=C(S)C1=NOCO1  1.51 ± 0.02  -1.45 ± 0.02
C=NC1=CC1F>>FCN=C1C=C1  2.06 ± 0.02  -0.02 ± 0.02
FC(=S)C#CC(F)S>>FC=C=C=C(F)SS  2.42 ± 0.02  0.55 ± 0.02
CCC1CC(=S)C=N1>>CC/C=N/C=C1\CS1  2.55 ± 0.09  1.22 ± 0.02
C=N/C(Cl)=N\C(C)(O)Cl>>CC/N=C(Cl)\N=C(/O)Cl  2.94 ± 0.03  -0.22 ± 0.03
Cc1ccc(C[S-])cc1>>C=C1C=CC(C)([S-])C=C1  3.17 ± 0.03  0.85 ± 0.03
Fc1ccc(C[S-])cc1>>C=C1C=CC(F)([S-])C=C1  3.18 ± 0.03  0.69 ± 0.03
CN(Cc1cccs1)[N+](=O)[O-]>>CN(CC1=CC=CS1=O)N=O  3.20 ± 0.03  0.61 ± 0.03
CC(=O)C(=C=C(C)O)/N=C/O>>CC(=O)/C(C#CO)=N/C(C)O  3.55 ± 0.03  0.81 ± 0.03